Isomers by computed energy, kcal/mol (electronic energies, gas phase; best shapes found)

CC(CCO)/C(=C/Cl)CN  0.0
CCCCO/C(=C/Cl)CN  4.4 ± 0.7
CCCCOC1(CCl)CN1  13.1 ± 0.7
CCCCO[C@H]1[C@@H](N)[C@H]1Cl  15.8 ± 0.7

CC(=O)OCc1cccc(ON=O)c1  0.0
C=C1C=C(ON=O)C=CC1OC(C)=O  29.5 ± 1.0
C[C@]12OCC3=C[C@](ON=O)(C=C[C@H]31)O2  63.8 ± 1.0

CC/C(C)=C/C=P/[SiH3]  0.0
C=C/C(C)=C\CP[SiH3]  3.4 ± 0.6
C/C=C(C)\C=C/P[SiH3]  4.0 ± 0.6
C/C(=C\C=P)C(C)[SiH3]  6.1 ± 0.6
CC1=C[C@H](P[SiH3])[C@H]1C  9.8 ± 0.6

NC#C[C@]1(O)COC[C@H]1S  0.0
C=C(S)C(O)(C#CN)CO  7.7 ± 0.7
NC=C=C(O)COCC=S  14.9 ± 0.7
COCC(O)(C#CN)C=S  19.3 ± 0.7
N[C@H]1S[C@@H]2COC[C@]23[OH+][C-]13  44.2 ± 0.7

CON1CNC(=O)CC1N  0.0
CON1CN=C(O)CC1N  7.3 ± 0.7
CONCNC(=O)CC=N  12.8 ± 0.7
CON1CNC(O)=CC1N  24.1 ± 0.7
C=[NH+]C(=O)CC(N)[N-]OC  58.5 ± 2.1

C[C@@]12C=CC[C@@](F)(O1)C(=O)C2  0.0
C=C1O[C@H]2C=C(C)O[C@]1(F)C2  17.1 ± 0.8
C=C1OC(CC(C)=O)C=C1F  17.9 ± 0.8
C=C(F)C(=C)O/C=C\C(C)=O  36.6 ± 0.8
C=C=C[C@H]1C[C@](O)(F)C(=C)O1  41.5 ± 0.8
C#C[C@@]1(F)C[C@@H](O)C=C(C)O1  41.6 ± 0.8
CC(=O)[C@@H]1CC2=C(F)C[C@H]1O2  61.8 ± 0.8

CN(SC(N)Cl)C(=O)S  0.0
CN(C(=O)S)C(Cl)SN  2.9 ± 0.6
CN(SC(N)Cl)C(O)=S  4.9 ± 0.6

N#CCC1CCCC1  0.0
C=CC(CC)CC#N  15.5 ± 0.6
CC[C@H]1[C@H](C)[C@@H]1C#N  18.1 ± 0.6
C=CC1(CC)CC1=N  53.2 ± 0.6

CCC(=N)CCC(=O)F  0.0
CC1=C(N)CCC1(O)F  1.5 ± 0.6
C[C@H]1C(=N)CC[C@]1(O)F  2.0 ± 0.6
CCC(=N)C(C)C(=O)F  3.4 ± 0.6
C[C@H]1C(=N)C[C@H](F)[C@@H]1O  11.4 ± 0.6
C[C@]1(O)CCC(=N)[C@H]1F  13.0 ± 0.6

C#C[C@](C)(NC)[C@](N)(S)ON  0.0
C#C[C@](C)(NC)[C@]([NH3+])([S-])ON  6.2 ± 0.8
C[NH+]1[C-]2CSC(N)(ON)C21C  12.7 ± 0.8